Easiest reactions found, calculated (electronic energies, gas phase; reactants and products apart; closed-shell steps only)

# C1CP2CN12.FC1(CS)CO1
* FC1(CS)CP23(CCN2C3)O1, Ea = 38.4 ± 0.8 kcal/mol, energy change -40.6 ± 0.8 kcal/mol

# O=CCCCO.c1c[nH]cn1
* OCCC[C@H](O)[C@@H]1C=NC=N1, Ea = 36.5 ± 0.8 kcal/mol, energy change 1.6 ± 0.8 kcal/mol
* O=CCC[C@H](O)[C@@H]1N=CCN1, Ea = 74.3 ± 0.8 kcal/mol, energy change 0.7 ± 0.8 kcal/mol

# O=CC/C=C/OS(=O)(=O)O
* O=CCCC=O.O=S(=O)=O, Ea = 39.4 ± 0.7 kcal/mol, energy change 15.4 ± 0.8 kcal/mol
* O=CC/C=C/O.O=S(=O)=O, Ea = 41.3 ± 0.7 kcal/mol, energy change 25.3 ± 0.7 kcal/mol
* C#CCC=O.O=S(=O)(O)O, Ea = 57.3 ± 0.7 kcal/mol, energy change 29.5 ± 0.7 kcal/mol

# C=COC.CC(=O)N(C)C
* C=C(OC(C)OC)N(C)C, Ea = 43.6 ± 0.7 kcal/mol, energy change 4.7 ± 0.7 kcal/mol
* C=C(OCCOC)N(C)C, Ea = 58.6 ± 0.7 kcal/mol, energy change 13.7 ± 0.7 kcal/mol
* CCC(OC)C(=O)N(C)C, Ea = 97.4 ± 0.7 kcal/mol, energy change -19.8 ± 0.7 kcal/mol

# C#C/C(C=N)=C(/C)N=N
* CC1=NNC=C=C1C=N, Ea = 21.5 ± 0.6 kcal/mol, energy change -14.4 ± 0.6 kcal/mol
* C#CC1(C=N)NN=C1C, Ea = 39.8 ± 0.7 kcal/mol, energy change 8.1 ± 0.6 kcal/mol
* C#C/C(C=N)=C\C.N#N, Ea = 56.6 ± 0.6 kcal/mol, energy change -55.8 ± 0.6 kcal/mol
* C=C=C(C=N)C(=C)N=N, Ea = 77.2 ± 0.6 kcal/mol, energy change 1.0 ± 0.6 kcal/mol

# NCC=O.P
* NCC(O)P, Ea = 44.0 ± 0.3 kcal/mol, energy change -14.2 ± 0.3 kcal/mol
* NCCOP, Ea = 59.8 ± 0.4 kcal/mol, energy change -19.2 ± 0.3 kcal/mol
* O=CCNP.[H][H], Ea = 66.7 ± 0.3 kcal/mol, energy change 8.6 ± 0.3 kcal/mol
* CN.O=CP, Ea = 68.2 ± 0.4 kcal/mol, energy change 4.6 ± 0.4 kcal/mol
* C=N.OCP, Ea = 82.5 ± 0.5 kcal/mol, energy change 12.0 ± 0.3 kcal/mol

# N[C@]12O[C@H]1C[C@@]2(F)Cl
* N[C@]1(O)C=C[C@@]1(F)Cl, Ea = 65.1 ± 0.6 kcal/mol, energy change -13.1 ± 0.6 kcal/mol
* F.N[C@]12O[C@H]1C=C2Cl, Ea = 73.8 ± 0.6 kcal/mol, energy change 31.7 ± 0.6 kcal/mol

# CCC(=C=O)OC(C)C
* C=CC.CCC(=O)C=O, Ea = 46.1 ± 0.4 kcal/mol, energy change -0.6 ± 0.4 kcal/mol
* CC[C@H]1O[C@@H](C)CC1=O, Ea = 52.5 ± 0.4 kcal/mol, energy change -32.0 ± 0.4 kcal/mol
* CC(C)=O.CCC#CO, Ea = 62.5 ± 0.4 kcal/mol, energy change 22.4 ± 0.4 kcal/mol
* CCC1=C(O)CC(C)O1, Ea = 68.1 ± 0.4 kcal/mol, energy change -19.1 ± 0.4 kcal/mol
* C=C.CC(C)OC#CO, Ea = 71.9 ± 0.4 kcal/mol, energy change 58.9 ± 0.4 kcal/mol

# C=C1OCN1CN
* C=C([O-])[N+](=C)CN, Ea = 35.1 ± 0.5 kcal/mol, energy change 5.2 ± 0.5 kcal/mol
* C=C=NCN.C=O, Ea = 47.7 ± 0.5 kcal/mol, energy change 15.4 ± 0.5 kcal/mol
* C=C1NCO1.C=N, Ea = 59.7 ± 0.5 kcal/mol, energy change 22.3 ± 0.5 kcal/mol

# BO.COC(C)=O
* COC(C)OBO, Ea = 13.9 ± 0.5 kcal/mol, energy change -36.0 ± 0.5 kcal/mol
* COC1(C)O[BH2-][OH+]1, Ea = 16.7 ± 0.5 kcal/mol, energy change 15.7 ± 0.5 kcal/mol
* CC=O.COBO, Ea = 23.6 ± 0.5 kcal/mol, energy change -22.0 ± 0.5 kcal/mol
* BOC.CC(=O)O, Ea = 24.2 ± 0.5 kcal/mol, energy change 1.6 ± 0.5 kcal/mol
* BOC(C)(O)OC, Ea = 37.9 ± 0.5 kcal/mol, energy change 5.3 ± 0.5 kcal/mol
* COC(=O)CBO.[H][H], Ea = 43.3 ± 0.5 kcal/mol, energy change -1.9 ± 0.5 kcal/mol
* BOC(C)=O.CO, Ea = 44.3 ± 0.5 kcal/mol, energy change 11.8 ± 0.5 kcal/mol
* C.CC(=O)OBO, Ea = 64.7 ± 0.6 kcal/mol, energy change -51.4 ± 0.5 kcal/mol

# CC(=O)CC=O.CS
* CSC(O)CC(C)=O, Ea = 33.0 ± 0.6 kcal/mol, energy change -17.8 ± 0.6 kcal/mol
* CSC(C)(O)CC=O, Ea = 36.2 ± 0.6 kcal/mol, energy change -11.9 ± 0.6 kcal/mol
* CC=O.CSC(C)=O, Ea = 59.2 ± 0.7 kcal/mol, energy change -10.1 ± 0.6 kcal/mol
* CC(C)=O.CSC=O, Ea = 59.8 ± 0.6 kcal/mol, energy change -9.9 ± 0.6 kcal/mol

# COc1ccc(C(C)=O)cc1.O=[O+][O-]
* COC1=C[C@H]2OOO[C@@]2(C(C)=O)C=C1, Ea = 11.5 ± 0.6 kcal/mol, energy change -22.1 ± 0.6 kcal/mol
* COc1ccc(C(=O)COOO)cc1, Ea = 27.1 ± 2.1 kcal/mol, energy change -39.3 ± 0.6 kcal/mol
* COc1ccc(C(C)=O)cc1OOO, Ea = 33.5 ± 2.1 kcal/mol, energy change -43.2 ± 0.6 kcal/mol
* COc1ccc(C(C)=O)c(OOO)c1, Ea = 34.6 ± 2.1 kcal/mol, energy change -43.3 ± 0.6 kcal/mol